Loss of isocyanic acid, calculated (electronic energies, gas phase; products apart; closed-shell steps only; machine-learned potential, ±0.7 kcal/mol)

reaction energy in kcal/mol
CC(N)(CNN)C(N)=O → CC(N)CNN.N=C=O: 21.2
C/C=C(/Cl)C(=N)O → C/C=C/Cl.N=C=O: 3.8
NC(=O)O/C(CC=S)=C(/N)Br → N=C=O.NC(Br)C(=O)CC=S: 7.2
C[SiH2]O[C@@H](C)[C@@H](O)OC#N → C[SiH2]OC(C)C=O.N=C=O: -8.0
CC(CO)OC#N → C=CCO.N=C=O: -2.6
C[Si](C)(C)O/C=C/C(N)=O → C=CO[Si](C)(C)C.N=C=O: 20.1